Computed reactions and their energies (gas phase, no zero-point energy; relative to separate molecules; products apart, ions in contact; closed-shell steps only; machine-learned potential)

CC/[CH:1]=[N:2]/C=N.O=CS[NH:3]N[PH2:4]>>CC[CH2:1][NH:2]C=N.O=CS/[N:3]=[NH+]/[PH-:4]
broken N3–H5, P4–H6; formed C1–H6, N2–H5
reaction energy 6 ± 4 kJ/mol

CC/C=[N:1]/[CH:2]=N.O=CSN[NH:3]P>>CCC=[NH:1].N=[CH:2][N:3](P)NSC=O
broken N1–C2, N3–H4; formed N1–H4, C2–N3
reaction energy -13 ± 4 kJ/mol

C[C@@]1([C@H:1]([OH:2])[F:3])C[C@@H]1C=N>>C[C@@]1([CH:1]=[O:2])C[C@@H]1C=N.[FH:3]
broken C1–F3, O2–H4; formed F3–H4
reaction energy 46 ± 3 kJ/mol

CC[C@@H](C)[C@H:1]1[CH2:2][N:3]1S>>CCC(C)/[C:1]([CH3:2])=[N:3]\S
broken C1–H4, C2–N3; formed C2–H4
reaction energy -99 ± 2 kJ/mol

CC[C@@H](C)[C@H:1]1[CH2:2][N:3]1S>>CCC(C)[C:1](=[CH2:2])[NH:3]S
broken C1–H4, C2–N3; formed N3–H4
reaction energy -65 ± 2 kJ/mol

O=C1C[N:2](C(F)Cl)C[CH2:1]1>>[O-]C1=[CH:1]C[NH+:2](C(F)Cl)C1
broken C1–H3; formed N2–H3
reaction energy 214 ± 3 kJ/mol

O=C1C[CH2:1][N:2]([CH:3](F)[Cl:4])C1>>O=C(C[CH2:1][Cl:4])C/[N:2]=[CH:3]\F
broken C1–N2, C3–Cl4; formed C1–Cl4
reaction energy 33 ± 3 kJ/mol

FC(Cl)N1CCC(=[O:1])[CH2:2]1>>FC(Cl)N1CCC([OH:1])=[CH:2]1
broken C2–H3; formed O1–H3
reaction energy 52 ± 3 kJ/mol

O=[C:1]1CN(C(F)Cl)[CH2:3][CH2:2]1>>O=[CH:1]CN(C(F)Cl)[CH:3]=[CH2:2]
broken C1–C2, C3–H4; formed C1–H4
reaction energy 97 ± 3 kJ/mol

F[CH:3](Cl)[N:2]1CCC(=[O:1])[CH2:4]1>>F/[C:3](Cl)=[N:2]/CCC([OH:1])=[CH2:4]
broken N2–C4, C3–H5; formed O1–H5
reaction energy 67 ± 3 kJ/mol

FC(Cl)N1CC(=[O:1])[CH2:2]C1>>FC(Cl)N1CC([OH:1])=[CH:2]C1
broken C2–H3; formed O1–H3
reaction energy 53 ± 3 kJ/mol

O=C1CNC(=[CH2:1])C1=[C:2]=O>>O=C1CNC2=C1[C:2](=O)[CH2:1]2
formed C1–C2
reaction energy 44 ± 3 kJ/mol

C=C1N[CH2:1][C:2](=O)[C:3]1=C=O>>C=C(N[CH:1]=[C:2]=O)[CH:3]=C=O
broken C1–H4, C2–C3; formed C3–H4
reaction energy 134 ± 3 kJ/mol

C=C1N[CH2:1]C(=O)C1=[C:2]=O>>C=C1[NH+]=[CH:1]C(=O)/C1=[CH:2]/[O-]
broken C1–H3; formed C2–H3
reaction energy 52 ± 3 kJ/mol

O=[C:1]1C(F)=N[CH:2]1F>>O=[C:1]=C(F)/N=[CH:2]/F
broken C1–C2
reaction energy 35 ± 2 kJ/mol

O=C1[C:1](F)=N[CH:2]1[F:3]>>O=C1[C:1](F)([F:3])N=[CH:2]1
broken C2–F3; formed C1–F3
reaction energy -12 ± 2 kJ/mol

O=[C:1]1[C:2](F)=N[CH:3]1[F:4]>>[O-]/[C:1](=[CH:3]\[N+]#[C:2]F)[F:4]
broken C1–C2, C3–F4; formed C1–F4
reaction energy 69 ± 2 kJ/mol

CS/[C:1](C)=C\[OH:2]>>CS[CH:1](C)C=[O:2]
broken O2–H3; formed C1–H3
reaction energy -18 ± 2 kJ/mol

C/C(=C/[OH:3])[S:2][CH3:1]>>CC(C=[O:3])=[S:2].[CH4:1]
broken C1–S2, O3–H4; formed C1–H4
reaction energy 50 ± 2 kJ/mol

C/[C:3](=C/[OH:4])[S:2][CH3:1]>>C[C:3](C=[O:4])([CH3:1])[SH:2]
broken C1–S2, O4–H5; formed C1–C3, S2–H5
reaction energy -29 ± 2 kJ/mol

C[S:1]/[C:2](=C\O)[CH3:3]>>C[SH:1].OC=[C:2]=[CH2:3]
broken S1–C2, C3–H4; formed S1–H4
reaction energy 185 ± 2 kJ/mol

CS/C(C)=[CH:1]\[OH:2]>>CSC(C)=[C:1]=[O:2].[H:3][H:4]
broken C1–H3, O2–H4; formed H3–H4
reaction energy 132 ± 2 kJ/mol

NC1=C([CH:1](N)[Cl:2])C1>>NC1=C([CH:1]=[NH2+])C1.[Cl-:2]
broken C1–Cl2
reaction energy -9 ± 2 kJ/mol

N[CH:2](C1=C([NH2:1])C1)[Cl:3]>>N/[CH:2]=C1\CC1=[NH:1].[ClH:3]
broken N1–H4, C2–Cl3; formed Cl3–H4
reaction energy 50 ± 2 kJ/mol

NC1=C([CH:1]([NH2:2])[Cl:3])C1>>NC1=C([CH:1]=[NH:2])C1.[ClH:3]
broken C1–Cl3, N2–H4; formed Cl3–H4
reaction energy 54 ± 2 kJ/mol

NC(Cl)C1=[C:1](N)[CH2:2]1>>NC(Cl)C([C:1]N)=[CH2:2]
broken C1–C2
reaction energy 10 ± 2 kJ/mol